Lowest calculated barriers found (gas phase, electronic energies; reactants and products apart; closed-shell steps only; machine-learned potential, ±0.6 kcal/mol)

C=C=Cc1cccs1.O=[O+][O-]
  C=C1OOOC1c1cccs1   Ea = 2 kcal/mol, reaction energy -65 kcal/mol
  C=C=CC1=C[C@@H]2OOO[C@@H]2S1   Ea = 7 kcal/mol, reaction energy -37 kcal/mol
  C=C=C[C@@]12OOO[C@@H]1C=CS2   Ea = 8 kcal/mol, reaction energy -34 kcal/mol

C=NC(O)=C=C=N
  C=NC(=O)C#CN   Ea = 36 kcal/mol, reaction energy -9 kcal/mol
  C#N.N=CC#CO   Ea = 49 kcal/mol, reaction energy 15 kcal/mol
  C=N/C(O)=C\C#N   Ea = 69 kcal/mol, reaction energy -37 kcal/mol

C[C@@H](N)[C@H](N)C(=O)F
  C[C@H]1NC(=O)[C@H]1N.F   Ea = 39 kcal/mol, reaction energy 16 kcal/mol
  CC=N.N/C=C(\O)F   Ea = 44 kcal/mol, reaction energy 41 kcal/mol
  CC=N.N/C=C(/O)F   Ea = 48 kcal/mol, reaction energy 44 kcal/mol
  CC(N)C=N.F.[C-]#[O+]   Ea = 55 kcal/mol, reaction energy 28 kcal/mol
  C=CN.N/C=C(/O)F   Ea = 61 kcal/mol, reaction energy 47 kcal/mol
  CC(N)/C(N)=C(\O)F   Ea = 85 kcal/mol, reaction energy 20 kcal/mol

CS[Si@@H]1S[C@H](C)C[C@H]1C
  C=CC[C@@H](C)[Si@@H](S)SC   Ea = 64 kcal/mol, reaction energy 19 kcal/mol
  C/C=C/[C@@H](C)[Si@@H](S)SC   Ea = 69 kcal/mol, reaction energy 15 kcal/mol
  C/C=C\[C@@H](C)[Si@@H](S)SC   Ea = 70 kcal/mol, reaction energy 16 kcal/mol
  C[C@@H]1C[C@@H](C)[Si@H](CS)S1   Ea = 73 kcal/mol, reaction energy 16 kcal/mol
  CS[Si@@H]1SCCC[C@H]1C   Ea = 80 kcal/mol, reaction energy 1 kcal/mol
  C.C[C@@H]1C[C@@H](C)[Si](=S)S1   Ea = 82 kcal/mol, reaction energy 4 kcal/mol
  CS/[SiH]=C(\C)CC(C)S   Ea = 83 kcal/mol, reaction energy 63 kcal/mol

C=C=CF.c1ccoc1
  C=C1[C@@H](F)[C@@H]2C=C[C@H]1O2   Ea = 23 kcal/mol, reaction energy -27 kcal/mol
  C#C[C@@H](F)[C@@H]1C=COC1   Ea = 42 kcal/mol, reaction energy -9 kcal/mol
  FC#CCC1CC=CO1   Ea = 43 kcal/mol, reaction energy 4 kcal/mol
  FC=C=CC1C=CCO1   Ea = 51 kcal/mol, reaction energy -4 kcal/mol
  C=C=C(F)C1C=CCO1   Ea = 52 kcal/mol, reaction energy -6 kcal/mol

COCCC(O)CCO
  COC/C=C/CCO.O   Ea = 68 kcal/mol, reaction energy 14 kcal/mol
  COCC/C=C/CO.O   Ea = 72 kcal/mol, reaction energy 14 kcal/mol
  C=CC(O)CCOC.O   Ea = 73 kcal/mol, reaction energy 13 kcal/mol
  C=CC(O)CCO.CO   Ea = 73 kcal/mol, reaction energy 18 kcal/mol
  CCOC.O=CCCO   Ea = 91 kcal/mol, reaction energy 13 kcal/mol
  CCO.COCCC=O   Ea = 94 kcal/mol, reaction energy 15 kcal/mol
  C=O.COCCC(C)O   Ea = 99 kcal/mol, reaction energy 17 kcal/mol